Easiest reactions found, calculated (gas phase, electronic energies; relative to the pair in contact; products in contact; from a machine-learned potential)

From CC(=N)OC(F)(F)F.[F-]
- C=C([NH-])OC(F)(F)F.F: ΔE -0.9 ± 0.6 kcal/mol; barrier 0.4 ± 0.6 kcal/mol  (hydrogen transfer between molecules)
- CC(=N)[O-].FC(F)(F)F: ΔE -4.2 ± 0.6 kcal/mol; barrier 36.5 ± 0.6 kcal/mol  (substitution at carbon)

* * *

From CC(=N)c1ccc(C)cc1.[F-]
- C=c1ccc(=C(C)[NH-])cc1.F: ΔE 8.8 ± 0.8 kcal/mol; barrier 11.1 ± 0.8 kcal/mol  (hydrogen transfer between molecules)
- CF.Cc1ccc([C-]=N)cc1: ΔE 55.3 ± 0.8 kcal/mol; barrier 66.6 ± 0.8 kcal/mol  (substitution at carbon)
- C[C-]=N.Cc1ccc(F)cc1: ΔE 59.0 ± 0.8 kcal/mol; barrier 74.4 ± 0.8 kcal/mol  (substitution at carbon)
- C/C=C1\C=CC(C(C)=N)=C1.[F-]: ΔE 29.4 ± 0.8 kcal/mol; barrier 113.5 ± 0.8 kcal/mol

* * *

From CC=N.[O-]O
- C=C[NH-].OO: ΔE -8.3 ± 0.3 kcal/mol; barrier 2.0 ± 0.3 kcal/mol  (hydrogen transfer between molecules)
- CC([NH-])OO: ΔE -8.7 ± 0.4 kcal/mol; barrier 3.3 ± 0.3 kcal/mol  (addition)
- CC(N)O[O-]: ΔE -16.8 ± 0.4 kcal/mol; barrier 30.0 ± 0.3 kcal/mol  (addition)

* * *

From CC(=N)CF.[O-]O
- C=C([NH-])CF.OO: ΔE -7.3 ± 0.5 kcal/mol; barrier 3.8 ± 0.5 kcal/mol  (hydrogen transfer between molecules)
- CC(N)(CF)O[O-]: ΔE -15.3 ± 0.5 kcal/mol; barrier 33.2 ± 0.5 kcal/mol  (addition)

* * *

From CC(=N)C=O.[O-]O
- C=C([NH-])C=O.OO: ΔE -3.3 ± 0.5 kcal/mol; barrier 9.9 ± 0.5 kcal/mol  (hydrogen transfer between molecules)

* * *

From C=C(C)C(C)=N.[OH-]
- C=C(C)C(=C)[NH-].O: ΔE -10.8 ± 0.5 kcal/mol; barrier 3.1 ± 0.5 kcal/mol  (hydrogen transfer between molecules)
- C=C([CH2-])C(C)=N.O: ΔE -4.5 ± 0.5 kcal/mol; barrier 3.5 ± 0.5 kcal/mol  (hydrogen transfer between molecules)
- [CH2-]C(C)(O)C(C)=N: ΔE 7.0 ± 0.5 kcal/mol; barrier 10.3 ± 0.5 kcal/mol  (addition)

* * *

From C[S-].N=CCOC(F)(F)F
- CSCC=N.[O-]C(F)(F)F: ΔE -31.6 ± 0.7 kcal/mol; barrier 13.4 ± 0.7 kcal/mol  (substitution at carbon)
- C#N.COC(F)(F)F.C[S-]: ΔE -4.7 ± 0.7 kcal/mol; barrier 48.1 ± 0.7 kcal/mol  (loss of hydrogen cyanide)

* * *

From C#CC(C)=N.C[S-]
- [CH-]=C(SC)C(C)=N: ΔE -0.5 ± 0.5 kcal/mol; barrier 9.6 ± 0.5 kcal/mol  (addition)
- CC#N.CS.[C-]#C: ΔE 16.9 ± 0.5 kcal/mol; barrier 31.5 ± 0.5 kcal/mol  (loss of methanethiol)